Calculated reaction energies (gas phase, electronic energies; reactants and products apart; ±0.6 kcal/mol)

reaction, reaction energy (kcal/mol)
C/C=C1/CCC(S)S1>>CCC(=S)CCC=S,15.1
C/C=C1/CCC(S)S1>>C/C=C(\S)CCC=S,18.6
C/C=C1/CCC(S)S1>>C/C=C1/CC=CS1.S,19.6
C/C=C1/CCC(S)S1>>CCC(=S)C/C=C/S,17.8
C/C=C1/CCC(S)S1>>C=CC(=S)CCCS,17.3
C/C=C1/CCC(S)S1>>C/C=C(/CC)SC=S,12.8
CCC#CN(N)CN>>C=N.CCC=C=NN,9.3
CCC#CN(N)CN>>CC/C=[C-]/[N+](=N)CN,17.4
CCC#CN(N)CN>>C=N.CCC#CNN,23.5
CCC#CN(N)CN>>CCC#CN([NH3+])[CH-]N,74.4
CCC#CN(N)CN>>C#CCC.N=NCN,13.8
CCC#CN(N)CN>>CC/C=C1/NCN1N,-9.4
C/C(Cl)=N/CN.NC1=C(N)OC1>>C[C@](Cl)(NCN)[C@@]1(N)OCC1=N,-28.7
C/C(Cl)=N/CN.NC1=C(N)OC1>>C=C(Cl)N(CN)[C@]1(N)CO[C@H]1N,-14.7
C/C(Cl)=N/CN.NC1=C(N)OC1>>CC(Cl)(NCN)NC1=C(N)OC1,-14.6
C[C@]1(O)[C@@H]2C=C[C@@]1(Cl)N2>>C[C@@]1(O)C(Cl)=C[C@@H]2N[C@@H]21,-13.3
CCC(N)(O)O.Cc1cnncn1>>CC[C@](N)(O)O[C@H]1N=C(C)C=NN1,-0.7
CCC(N)(O)O.Cc1cnncn1>>CCC(O)(O)NC1(C)C=NNC=N1,-6.9
CCC(N)(O)O.Cc1cnncn1>>C[C@H](C(N)(O)O)[C@@]1(C)C=NNC=N1,-10.5
C#CC(O)[SiH3].C/C=C\OC=O>>C/C=C\OC(O)C=C=C(O)[SiH3],-9.0
C#CC(O)[SiH3].C/C=C\OC=O>>C#C[C@H]([SiH3])O[C@H](C)COC=O,-17.1
FC(S)C(=S)Cl.O=NC1=COC1>>[O-]/[NH+]=C1\CO[C@H]1S[C@H](F)C(=S)Cl,-23.1
FC(S)C(=S)Cl.O=NC1=COC1>>ON(SC(F)C(=S)Cl)C1=COC1,-10.4
FC(S)C(=S)Cl.O=NC1=COC1>>O=N[C@H]1CO[C@@H]1S[C@@H](F)C(=S)Cl,-22.5
CCOC/C(C)=C/S>>C=C(C)CS.CC=O,4.8
CCOC/C(C)=C/S>>CC1(CS)CCOC1,-13.9
CCOC/C(C)=C/S>>CC/C(S)=C(/C)CO,-7.6
CCOC/C(C)=C/S>>CCOC/C=C(\C)S,1.8